Isomers, calculated energies in kcal/mol (gas phase, no zero-point energy; best shapes found; ±0.6 kcal/mol)

CCC/C(C)=C(\C)C=O < C=CC(=O)C(C)CCC < C[C@H]1[C@@]2(O)CCC[C@@]12C < C=C(CCC)/C(O)=C\C < CCC[C@]1(C)C(=O)[C@@H]1C
0, 1, 5, 12, 22

---

COC(=S)C#N < COC1=NC1=S < CO[C]C1=NS1
0, 34, 88

---

CCC(F)(N=C=O)C(C)C ≈ CC[C@]1(F)OC(=N)C[C@H]1C < CCC(F)(OC#N)C(C)C
0, 0, 23

---

C/C=C/S/C(=C/C(=O)F)CC < C/C=C/SC(/C=C(\O)F)=C/C < C/C=C1/SC1(/C=C(\O)F)CC < C/C=C/SC1(/C=C(\O)F)CC1
0, 21, 26, 34

---

CC1=C(C)SC(F)(NN)C1 < CC(=S)C(C)C/C(F)=N/N < C/C(S)=C(\C)C/C(F)=N/N < CC(=S)/C(C)=C\C(F)NN
0, 5, 8, 19

---

C=C/C(O)=C\C(N)Cl < C[C@H]1C(=O)[C@@H]1[C@H](N)Cl < C[C@@H]1[C@H]2[C@@H](Cl)N[C@]21O
0, 13, 19

---

COC1C(=O)OCN1C < C=NCC(=O)C(O)OC < COC1C(=O)CN1CO < CO[C@H]1N2CO[C@@]1(O)C2
0, 16, 28, 39

---

CC(NN=O)SC=S < CC(N)SC(=S)N=O < C[C@H]1[NH2+][C@]([S-])(N=O)S1
0, 4, 22

---

O=C1CC(O)NO1 < NOC(=O)/C=C\O < NOC(=O)CC=O < NOC(=O)/C=C/O
0, 4, 8, 10

---

O=C=CN[SiH2]F < O=C(F)C1N[SiH2]1 < O/C(F)=C\[NH+]=[SiH-] < O/C(F)=C1/N[SiH2]1
0, 41, 59, 75